Isomers by computed energy, kcal/mol (gas phase, electronic energies; best shapes found; ±0.5 kcal/mol)

isomer,energy
N=C1C=NCO1,0.0
N#C/C=N\CO,14.0
N=C=C/N=C/O,24.8
O/C=N/C1C=N1,38.3

isomer,energy
C=C1NC2=NSC(F)(F)SC12,0.0
C/C1=C/SC(F)(F)SN=C=N1,0.7
CC1=NC2=NSC(F)(F)SC12,0.9
C=C1N=C2NSC(F)(F)SC12,5.6

isomer,energy
CC1=CCC1=C=N,0.0
C=CC(C)=C=C=N,1.1
CC1=CCC12C=N2,15.5
C=C=CCC#CN,19.6

isomer,energy
S=C(Br)/C=C\Cl,0.0
ClC1SC=C1Br,4.7
S=C/C(Br)=C\Cl,5.5
Cl/C=C1\SC1Br,10.3
ClC=C=CSBr,16.3